Ring closure (ring of 6), calculated (electronic energies, gas phase; closed-shell steps only)

(barrier, reaction energy; kcal/mol)
CN1C=C1C#CC(S)=C=O | CN1C2=C=C=C(S)C(=O)C21 | 47.3 ± 0.7 | 9.3 ± 0.8
CC(=N)C#CC=C=N | CC1=C=C=CC(=N)N1 | 57.4 ± 0.6 | 14.8 ± 0.6
N/C(F)=N\C#CC1=CCC1 | N[C@]1(F)N=C=C=C2CC[C@@H]21 | 76.4 ± 0.7 | 42.1 ± 0.7
C=C=C=NC(=O)CCl | ClCC1=NC#CCO1 | 44.6 ± 0.6 | 36.5 ± 0.6
C/N=C(C)/N=N/CC=S | CC1=[N+]=NCC([S-])N1C | 49.0 ± 2.1 | 5.8 ± 0.7
C=C/N=C(C)\C(F)=C/N | CC1=C(F)C(N)CC=N1 | 37.8 ± 0.7 | -18.1 ± 0.6
CC(=S)/C(S)=N\C1=C(Br)CC1 | CC1=C(S)N=C2CCC2(Br)S1 | 24.0 ± 2.2 | -22.6 ± 0.8
C=C(S)/N=C\C=C/N | NC1C=CN=C(S)C1 | 33.0 ± 0.6 | -17.6 ± 0.6
C=C(F)[SiH2]CNNC | C[NH+]1C[C-](F)[SiH2]CN1 | 53.4 ± 0.6 | 52.1 ± 0.6